Computed reactions, easiest found (electronic energies, gas phase; products apart; closed-shell steps only)

{
 "reactant": "C[C@H]1S[C@@]2(C)[SiH2][C@@H]12",
 "reactions_kcal_mol": [
  {
   "product": "CC1=CC(C)S[SiH2]1",
   "reaction_energy": -51.0,
   "barrier": 41.1,
   "error": 0.5
  },
  {
   "product": "CC1[SH+]C2(C)[SiH-]C12",
   "reaction_energy": 46.2,
   "barrier": 47.4,
   "error": 0.5,
   "type": "hydrogen shift"
  }
 ]
}

{
 "reactant": "CP1C=C2CSC1C2",
 "reactions_kcal_mol": [
  {
   "product": "C=C1C=P2(C)SC2C1",
   "reaction_energy": -6.0,
   "barrier": 25.6,
   "error": 2.1,
   "type": "[1,4] shift of a group"
  }
 ]
}

{
 "reactant": "CC(C)C(=S)C(N)F",
 "reactions_kcal_mol": [
  {
   "product": "CC(C)C(=S)C=N.F",
   "reaction_energy": 11.2,
   "barrier": 43.9,
   "error": 0.6,
   "type": "loss of hydrogen fluoride"
  },
  {
   "product": "CC(C)=C(S)C(N)F",
   "reaction_energy": -1.2,
   "barrier": 47.2,
   "error": 0.6
  },
  {
   "product": "CC(C)[C@]1(S)N[C@@H]1F",
   "reaction_energy": 15.8,
   "barrier": 50.5,
   "error": 0.6
  },
  {
   "product": "CC(C)/C(S)=C(/N)F",
   "reaction_energy": -0.2,
   "barrier": 63.3,
   "error": 0.6,
   "type": "[1,3] hydrogen shift"
  },
  {
   "product": "C=CC.NC(F)C=S",
   "reaction_energy": 29.5,
   "barrier": 64.9,
   "error": 0.6,
   "type": "loss of propene"
  },
  {
   "product": "CC(C)C=S.N=CF",
   "reaction_energy": 20.2,
   "barrier": 72.4,
   "error": 2.1
  },
  {
   "product": "CCC.FC1NC1=S",
   "reaction_energy": 44.2,
   "barrier": 98.1,
   "error": 0.6
  }
 ]
}

{
 "reactant": "CC#CO/C(=N\\C)OC",
 "reactions_kcal_mol": [
  {
   "product": "CC#COC(=O)N(C)C",
   "reaction_energy": -27.1,
   "barrier": 57.7,
   "error": 0.6,
   "type": "[1,3] shift of a group"
  },
  {
   "product": "CC(C)=C=O.CN=C=O",
   "reaction_energy": -43.6,
   "barrier": 65.9,
   "error": 0.8
  }
 ]
}

{
 "reactant": "C=NC1=C(C)C(OC)NOC1",
 "reactions_kcal_mol": [
  {
   "product": "C=C1/C(=N\\C)CONC1OC",
   "reaction_energy": 3.0,
   "barrier": 36.5,
   "error": 0.8,
   "type": "[1,5] hydrogen shift"
  },
  {
   "product": "C=NC1CONC=C1C.C=O",
   "reaction_energy": 13.9,
   "barrier": 56.2,
   "error": 0.8,
   "type": "loss of formaldehyde"
  },
  {
   "product": "C=N/C(CO)=C(\\C)C(=N)OC",
   "reaction_energy": -36.3,
   "barrier": 62.1,
   "error": 2.1
  },
  {
   "product": "C/N=C1/CONC(OC)=C1C",
   "reaction_energy": -2.1,
   "barrier": 73.6,
   "error": 0.8,
   "type": "[1,5] hydrogen shift"
  },
  {
   "product": "C/N=C1/CON2[C@H](OC)[C@]12C",
   "reaction_energy": 12.0,
   "barrier": 88.4,
   "error": 0.8
  }
 ]
}

{
 "reactant": "C=C=NS/C=C/C",
 "reactions_kcal_mol": [
  {
   "product": "CC(C=S)CC#N",
   "reaction_energy": -35.9,
   "barrier": 11.0,
   "error": 0.5,
   "type": "[3,3] sigmatropic shift"
  },
  {
   "product": "CC#N.CC=C=S",
   "reaction_energy": -13.9,
   "barrier": 30.3,
   "error": 0.5
  },
  {
   "product": "C#CN1SC1CC",
   "reaction_energy": 22.9,
   "barrier": 57.5,
   "error": 0.5
  },
  {
   "product": "C=CC1SN1C=C",
   "reaction_energy": 5.2,
   "barrier": 66.6,
   "error": 0.5
  }
 ]
}

{
 "reactant": "CC[C@H](C)[Si@H](C)F",
 "reactions_kcal_mol": [
  {
   "product": "CC/C(C)=[SiH]\\C.F",
   "reaction_energy": 84.1,
   "barrier": 88.2,
   "error": 0.5,
   "type": "loss of hydrogen fluoride"
  },
  {
   "product": "C=[SiH]F.CCCC",
   "reaction_energy": 56.5,
   "barrier": 94.1,
   "error": 0.5
  },
  {
   "product": "C.CC[C@@H]1C[Si@@H]1F",
   "reaction_energy": 43.3,
   "barrier": 102.2,
   "error": 0.6,
   "type": "loss of methane"
  }
 ]
}

{
 "reactant": "C=C1C[C@H]2C=C=C[C@@H]1[C@H]2O",
 "reactions_kcal_mol": [
  {
   "product": "CC1=CC=C=CC(C=O)C1",
   "reaction_energy": -15.8,
   "barrier": 43.9,
   "error": 0.5
  },
  {
   "product": "O[C@H]1[C@H]2C[C@@H]3C[C@H]2C2=C[C@]231",
   "reaction_energy": 24.9,
   "barrier": 86.4,
   "error": 2.0
  }
 ]
}